Easiest reactions found, calculated (electronic energies, gas phase; reactants and products apart; closed-shell steps only; from a machine-learned potential)

C[C@@H](Cl)C[C@@]1(C)CC=NN1
  C=CCC1(C)CC=NN1.Cl   barrier 54.6 ± 0.7 kcal/mol   energy change 20.7 ± 0.7 kcal/mol  (loss of hydrogen chloride)
  C[C@@H](Cl)C[C@@]1(C)CC=[NH+][N-]1   barrier 66.4 ± 0.7 kcal/mol   energy change 24.0 ± 0.7 kcal/mol  ([1,2] hydrogen shift)
  C=C[N-]/[NH+]=C(\C)CC(C)Cl   barrier 77.4 ± 2.1 kcal/mol   energy change 33.1 ± 0.7 kcal/mol  (ring opening)
  C[C@H](/C=C\N=N)C[C@@H](C)Cl   barrier 87.6 ± 0.7 kcal/mol   energy change 19.7 ± 0.7 kcal/mol

---

CN(C)/C=C/C(N)=O.CP(C)C
  CN(C)C(/C=C(/N)O)CP(C)C   barrier 54.5 ± 0.8 kcal/mol   energy change 6.1 ± 0.8 kcal/mol  (addition)
  CN(C)/C=C/C(N)(O)CP(C)C   barrier 70.5 ± 0.8 kcal/mol   energy change 8.4 ± 0.8 kcal/mol  (addition)
  CC(=O)/C=C/N(C)C.CP(C)N   barrier 104.0 ± 0.9 kcal/mol   energy change 5.4 ± 0.8 kcal/mol

---

BrC=C1CCC1.CBC(C)(F)F
  CB(C(C)(F)F)C1(CBr)CCC1   barrier -1.5 ± 0.8 kcal/mol   energy change -36.2 ± 0.8 kcal/mol  (addition)